Computed barriers and reaction energies (gas phase, electronic energies; products apart; closed-shell steps only)

CC(C)(C(=N)[CH2:1]C)[P:2](C)[CH3:3]>>CC1(C)C(=N)[CH:1](C)[P:2]1C.[CH4:3]
broken C1-H4, P2-C3; formed C1-P2, C3-H4
barrier 397 ± 9 kJ/mol   energy change 55 ± 3 kJ/mol

CP(C)C(C)(C)[C:2]([CH2:1]C)=[NH:3]>>CP(C)C(C)(C)[C:2]#[N:3].C[CH3:1]
broken C1-C2, N3-H4; formed C1-H4
barrier 417 ± 3 kJ/mol   energy change 10 ± 3 kJ/mol